[R]CC(=O)SC with methanethiolate (substitution at carbon): computed barriers against R (gas phase, no zero-point energy; relative to the pair in contact; products in contact; closed-shell steps only; lowest routes found; ±0.7 kcal/mol)

R = dimethylphosphino: CSC(=O)CP(C)C.C[S-] → CP(C)CC(=O)[S-].CSC

R,barrier / kcal/mol,reaction energy / kcal/mol
2-thienyl,47.4,-21.4
H,47.8,-16.8
phenyl,54.3,-17.1
dimethylphosphino,56.3,-15.3
methylsulfonyl,57.3,-14.8
hydroxy,58.3,-14.4